Computed activation energies (electronic energies, gas phase; relative to separate molecules; from a machine-learned potential, ±0.02 eV)

**C[Si](C)(C)CC=N.F**
1. C[Si](C)(C)CC(N)F; barrier 1.22 eV
2. C.C[Si](C)(F)CC=N; barrier 1.67 eV
3. CC=N.C[Si](C)(C)F; barrier 1.82 eV